Loss of water, calculated reaction energy (gas phase, electronic energies; products apart; closed-shell steps only; from a machine-learned potential)

reaction energy in kJ/mol
CC1=C(N)CCOC1(O)S → CC1=C(N)CCOC1=S.O: -1 ± 3
C=C=C(O)CN(C)C → C=C=C=CN(C)C.O: 70 ± 2
NC[C@H](Br)[C@](N)(O)ON → N=C(ON)C(Br)CN.O: 60 ± 3
CNP(C)C/C(C)=C/C(O)S → C=C(/C=C/S)CP(C)NC.O: 41 ± 3
C/C(O)=C(/CO)C(=O)O → C/C(O)=C1/COC1=O.O: 102 ± 2
CNP(C)C/C(C)=C/C(O)S → CNP(C)CC(C)=C=CS.O: 93 ± 3
C=C(O)NN(CC)CC → C=C=NN(CC)CC.O: 97 ± 3
C[C@H]([C@H](N)O)[C@H](C)F → C[C@H](F)[C@H](C)C=N.O: 52 ± 2
CC(C)(O)/N=C/C(O)Cl → C=C(C)/N=C/C(O)Cl.O: 74 ± 3
C/C(O)=C(/CO)C(=O)O → C=C(O)C(=C=O)CO.O: 172 ± 2